Loss of water: 10 computed examples (electronic energies, gas phase; products apart; closed-shell steps only; machine-learned potential, ±0.7 kcal/mol)

(barrier, reaction energy; kcal/mol)
C=C(Br)C(O)(CC)C(C)C>>C=C(Br)/C(=C/C)C(C)C.O  73.2  11.9
C=C(Br)C(O)(CC)C(C)C>>C=C(Br)C(CC)=C(C)C.O  72.9  8.7
CN(O)C1(C)CCN1>>C=NC1(C)CCN1.O  61.8  -20.8
CC(N)(OCl)N(O)P>>CC(N)(N=P)OCl.O  54.7  -15.9
CC/C(=C/CO)SC>>C=C/C(=C\C)SC.O  77.2  8.6
CC[C@H](Br)O[C@@](C)(O)CO>>CCC(Br)O/C(C)=C/O.O  72.7  21.0
CC(O)CN(N)SCN>>C/C=C/N(N)SCN.O  79.2  14.6
CC(CO)CC(=C=O)N=O>>C=C(C)CC(=C=O)N=O.O  74.7  11.6
CC[C@H]([C@H](O)Br)C(C)(C)O>>C=C(C)[C@H](CC)[C@H](O)Br.O  64.4  14.6
C=C1CC[C@H](Br)[C@@]1(C)O>>C=C1CCC(Br)C1=C.O  65.6  13.1